Lowest calculated barriers found (electronic energies, gas phase)

NOC(=O)C1(NO)NS1
- NOC(=O)/C(NO)=[NH+]/[S-]: ΔE = -8.1 ± 0.6 kcal/mol; barrier 27.2 ± 0.6 kcal/mol
- NO[C@]1(O)ON[C@@]12NS2: ΔE = 22.4 ± 0.6 kcal/mol; barrier 58.1 ± 0.6 kcal/mol
- N=C(NO)SC(=O)ON: ΔE = -22.7 ± 0.6 kcal/mol; barrier 59.1 ± 2.1 kcal/mol
- NOC(=O)/C(=N\O)SN: ΔE = -13.5 ± 0.6 kcal/mol; barrier 62.1 ± 0.6 kcal/mol